Calculated reaction energies (electronic energies, gas phase; reactants and products apart; closed-shell steps only; machine-learned potential)

product, reaction energy (kcal/mol)

Cn1oc(=S)c(=O)n1O.O=C=C=CO
CN1OC(=S)C(O)(C(=C=O)C=O)N1O	-30.8 ± 1.0

CC#CC1(O)CCCOC1=O
CC#CC(=O)CCCO.[C-]#[O+]	16.6 ± 0.5
C=C=C=C1CCCOC1=O.O	21.6 ± 0.5
C/C=C1/OC12CCCOC2=O	8.8 ± 0.4
CC#CC(O)(C=O)CCC=O	17.3 ± 0.5
C#CC.O=C1CCCOC1=O	20.0 ± 0.5